Computed activation energies (gas phase, electronic energies; relative to separate molecules; closed-shell steps only)

Reactions of CC[C@@H]1C[C@@H]1/C=C/O
- CC/C=C\C=C/CO: activation energy 2.68 ± 0.09 eV

Reactions of C[C@H](O)OC(C)(C)[C@@H](C)S
- CC(S)C(C)(C)O.CC=O: activation energy 1.90 ± 0.03 eV  (loss of acetaldehyde)
- C=C(C)C(C)S.CC(O)O: activation energy 2.70 ± 0.03 eV
- C=COC(C)(C)C(C)S.O: activation energy 2.87 ± 0.03 eV  (loss of water)
- C=CC(C)(C)OC(C)O.S: activation energy 3.00 ± 0.03 eV  (loss of hydrogen sulfide)
- CC(C)OC(C)O.CC=S: activation energy 3.54 ± 0.03 eV
- C.CC(O)OC(C)(C)C=S: activation energy 4.11 ± 0.09 eV  (loss of methane)

Reactions of CCC(OCN)C(=N)CO
- C=N.CCC(O)C(=N)CO: activation energy 2.51 ± 0.03 eV
- C/C=C/C(=N)CO.NCO: activation energy 3.12 ± 0.03 eV
- C=O.CCC(C=N)OCN: activation energy 4.41 ± 0.03 eV  (loss of formaldehyde)

Reactions of CB1COC1=S.ClC1(Cl)NS1
- C[B-]1(Cl)CO/C1=[S+]/SC(=N)Cl: activation energy -0.19 ± 0.03 eV

Reactions of CC1CCCC1(F)F
- CC1CCC=C1F.F: activation energy 2.69 ± 0.02 eV  (loss of hydrogen fluoride)
- CC1=C(F)CCC1.F: activation energy 2.74 ± 0.02 eV  (loss of hydrogen fluoride)
- C[C@@]1(F)CCC[C@@H]1F: activation energy 3.77 ± 0.03 eV
- C/C=C(\F)CCCF: activation energy 5.07 ± 0.02 eV

Reactions of CCON=C=O.O=C(F)N1CS1
- O=C=NOCCC(O)(F)N1CS1: activation energy 3.49 ± 0.04 eV  (addition)

Reactions of C=CC1(C)NO1.COCC=O
- CO/C=C/O[C@@H](C)[C@@]1(C)NO1: activation energy 1.80 ± 0.03 eV  (addition)
- CO/C=C/OCCC1(C)NO1: activation energy 1.93 ± 0.03 eV  (addition)
- COC[C@@H](CC=O)[C@@]1(C)NO1: activation energy 2.86 ± 0.09 eV

Reactions of CCN1CCC(CNO)C1=S
- CCN1CC[C@@H]2CN(O)[C@@]21S: activation energy 2.30 ± 0.04 eV
- CCN1CCC(C=N)C1=S.O: activation energy 2.61 ± 0.03 eV  (loss of water)
- C=N.CCN1CCC(O)C1=S: activation energy 3.39 ± 0.09 eV
- CCN1CCC(NCO)C1=S: activation energy 3.53 ± 0.03 eV
- C=CC(CNO)/C(S)=N/CC: activation energy 3.76 ± 0.10 eV
- C=C.ONCC1CCNC1=S: activation energy 3.88 ± 0.03 eV  (loss of ethylene)

Reactions of NC1ON=CNO1
- N=CN=O.NC=O: activation energy 1.07 ± 0.02 eV  (retro-[4+2] cycloaddition)
- N=CO/N=C\NO: activation energy 1.99 ± 0.02 eV

Reactions of O=C=C1C(=O)C1CP
- O=C=C=CCP.[C-]#[O+]: activation energy 1.07 ± 0.03 eV  (retro-[2+1] cycloaddition)
- O=C=CC(=O)/C=C\P: activation energy 2.00 ± 0.09 eV
- O=C=C=C(O)/C=C\P: activation energy 2.13 ± 0.02 eV
- O=C=C=C(C=O)CP: activation energy 2.27 ± 0.03 eV
- C=P.O=CC1=CC1=O: activation energy 2.37 ± 0.03 eV
- O=C=CC(=C=O)CP: activation energy 2.39 ± 0.03 eV
- O=CC1=C2OPCC12: activation energy 2.65 ± 0.03 eV

Reactions of C[SiH](N)Cl.N#CC1(S)CO1
- C[Si@@H](Cl)NC(=N)[C@]1(S)CO1: activation energy 2.33 ± 0.03 eV  (addition)

Reactions of C[C@@H](N)[C@](C)(N)CCN
- C=C(N)C(C)N.CCN: activation energy 4.13 ± 0.03 eV